Loss of hydrogen chloride, calculated reaction energy (gas phase, electronic energies; products apart; closed-shell steps only; ±3 kJ/mol)

(reaction energy; kJ/mol)
CC#C[C@@]1(Cl)C[C@H]1F → CC#CC1=CC1F.Cl: 117
O[C@@]1([C@@]2(Cl)CCO2)O[C@H]1Cl → Cl.O[C@@]1(C2=CCO2)O[C@H]1Cl: 111
C=NC(=O)C(Cl)CC → C=NC(=O)/C=C/C.Cl: 58
CC(Cl)/C=C(/S)N(C)O → C/C=C/C(=S)N(C)O.Cl: -9
CCC(=O)C(C)Cl → C=CC(=O)CC.Cl: 75
CP(Cl)[C@@H]1CN=N[C@H]1CCl → C/P=C1/CN=NC1CCl.Cl: 166
ClC12CCC=C1C=CCS2 → C1=CC2=C(CC=C2)SC1.Cl: 62
NC1(Cl)OCP1 → Cl.NC1=PCO1: 24
N#C[C@@H]1CO[C@@H](Cl)[C@H]1O → Cl.N#C[C@@H]1CO[C@H]2O[C@H]21: 118
CO[C@@H]1OCC=N[C@]1(N)Cl → COC1OCC=NC1=N.Cl: 66